Isomers by computed energy, kJ/mol (electronic energies, gas phase; best shapes found; ±2 kJ/mol)

| isomer | energy |
|---|---|
| COCC(C)/C=C/C=C=O | 0 |
| CO/C=C\C/C=C\CC=O | 16 |
| COC[C@H]1C[C@H]1/C=C/C=O | 31 |

| isomer | energy |
|---|---|
| O=C1NCNC1=S | 0 |
| O=C1NCN=C1S | 1 |
| OC1=NCNC1=S | 19 |
| O=C=NCNC=S | 39 |
| N=CNC(=S)C=O | 92 |
| O=C1[NH2+]CN=C1[S-] | 191 |
| [O-]C1=NC[NH2+]C1=S | 222 |

| isomer | energy |
|---|---|
| CN1N=C[C@H]2C[C@]21C | 0 |
| C=C(C)/C=C\N=N\C | 38 |
| C=[N+]1NC=CC[C-]1C | 132 |

| isomer | energy |
|---|---|
| C/C=C/C(=S)CF | 0 |
| C/C=C/C(S)=C\F | 7 |
| C[C@H]1C=C(S)[C@H]1F | 35 |

| isomer | energy |
|---|---|
| NC[C@H]1C[C@H]1/C=C/[N+](=O)[O-] | 0 |
| NC[C@H]1C[C@H]1/C=C/ON=O | 17 |
| NC[C@@H]1[C@@H]2[C@@H](/C=[N+](/[O-])O)[C@H]12 | 159 |
| NC[C@H]1C[C@H]1C=C=[N+]([O-])O | 169 |

| isomer | energy |
|---|---|
| N[C@@H]1OC[C@@H]1CC=O | 0 |
| C=CCC(C=O)ON | 150 |
| NO[C@H]1C[C@H]2CO[C@H]21 | 250 |

| isomer | energy |
|---|---|
| C=C(C)/C=C/Cl | 0 |
| C=C/C=C\CCl | 14 |
| C=CC/C=C/Cl | 29 |
| Cl/C=C/C1CC1 | 52 |
| Cl[C@@H]1[C@@H]2CC[C@H]12 | 72 |

| isomer | energy |
|---|---|
| C=CC[C@H]1C[C@H]1/C=C\[N+](=O)[O-] | 0 |
| C=CC[C@H]1C[C@H]1/C=C\ON=O | 5 |
| C=CC[C@H]1C[C@H]2C=CN(O1)O2 | 7 |

| isomer | energy |
|---|---|
| O=[N+]=C=[B-](O)O | 0 |
| [C-]#[N+]OB(O)O | 16 |
| O/N=C1\OB1O | 174 |

| isomer | energy |
|---|---|
| C=N/C(=N\NC)ON | 0 |
| CC/N=C(\N=N)ON | 0 |
| C/N=N/C(=N\C)ON | 5 |